Computed reactions, easiest found (electronic energies, gas phase; products apart; machine-learned potential, ±0.8 kcal/mol)

**O=C(CCCO)OP(=O)(O)O**
→ O=C(O)CCC[OH+]P(=O)([O-])O: barrier 35.3 kcal/mol, reaction energy 19.7 kcal/mol
→ O=C1CCCO1.O=P(O)(O)O: barrier 35.8 kcal/mol, reaction energy 3.9 kcal/mol
→ O=C=CCCO.O=P(O)(O)O: barrier 47.2 kcal/mol, reaction energy 35.8 kcal/mol
→ O=P(O)(O)O/C(O)=C/CCO: barrier 81.0 kcal/mol, reaction energy 22.8 kcal/mol  ([1,3] hydrogen shift)
→ C=O.CCC(=O)OP(=O)(O)O: barrier 90.2 kcal/mol, reaction energy 20.8 kcal/mol  (loss of formaldehyde)

**CC(=O)CCC(=O)OP(=O)(O)O**
→ C/C(O)=C/CC(=O)OP(=O)(O)O: barrier 36.8 kcal/mol, reaction energy 11.8 kcal/mol
→ C=C(O)CCC(=O)OP(=O)(O)O: barrier 72.2 kcal/mol, reaction energy 14.0 kcal/mol  ([1,3] hydrogen shift)
→ CC(=O)C/C=C(\O)OP(=O)(O)O: barrier 84.4 kcal/mol, reaction energy 22.5 kcal/mol  ([1,3] hydrogen shift)